Easiest reactions found, calculated (electronic energies, gas phase; reactants and products apart)

{"reactant": "C1=NC2=C(C1)S2.C[C@H]1[C@@H]2CN[C@H]12", "reactions_ev": [{"product": "C[C@H]1[C@@H]2CN[C@]12[C@H]1C[C@@H]2SC2=N1", "barrier": 1.69, "reaction_energy": -2.26, "error": 0.04, "type": "addition"}, {"product": "C1C[C@@]2(C[C@H]3[C@@H]4CN[C@@H]43)SC2=N1", "barrier": 1.97, "reaction_energy": -2.08, "error": 0.09, "type": "addition"}]}

---

{"reactant": "CCC/C(ONC)=C(/S)Br", "reactions_ev": [{"product": "CCC/C([O-])=C(\\Br)[SH+]NC", "barrier": 1.04, "reaction_energy": -0.44, "error": 0.03, "type": "[1,4] shift of a group"}, {"product": "Br.CCCC(=C=S)ONC", "barrier": 2.23, "reaction_energy": 1.06, "error": 0.03, "type": "loss of hydrogen bromide"}, {"product": "C=C.C=C(ONC)C(S)Br", "barrier": 2.69, "reaction_energy": 1.16, "error": 0.03, "type": "loss of ethylene"}]}

---

{"reactant": "C=COC(N)(F)CCl", "reactions_ev": [{"product": "C=CO/C(N)=C/Cl.F", "barrier": 1.71, "reaction_energy": 0.92, "error": 0.02, "type": "loss of hydrogen fluoride"}, {"product": "C=COC(=N)CCl.F", "barrier": 1.73, "reaction_energy": 0.45, "error": 0.02, "type": "loss of hydrogen fluoride"}, {"product": "CC=O.N=C(F)CCl", "barrier": 1.8, "reaction_energy": 0.33, "error": 0.03, "type": "loss of acetaldehyde"}, {"product": "CC=O.N/C(F)=C\\Cl", "barrier": 2.18, "reaction_energy": 0.66, "error": 0.03, "type": "loss of acetaldehyde"}, {"product": "CC=O.N/C(F)=C/Cl", "barrier": 2.53, "reaction_energy": 0.78, "error": 0.03, "type": "loss of acetaldehyde"}, {"product": "C=CO.N=C(F)CCl", "barrier": 2.55, "reaction_energy": 0.73, "error": 0.03}]}

---

{"reactant": "NC1=C2C=C=C[C@H](Cl)[C@H]12", "reactions_ev": [{"product": "C#CC=C=C(N)/C=C\\Cl", "barrier": 0.66, "reaction_energy": -1.07, "error": 0.03}, {"product": "NC1=CC(Cl)C=C2C=C12", "barrier": 0.76, "reaction_energy": -1.32, "error": 0.03, "type": "[1,4] shift of a group"}, {"product": "N=C1[C@H]2[C@@H](Cl)CC3=C[C@@]132", "barrier": 1.56, "reaction_energy": 0.29, "error": 0.03}, {"product": "N=C1[C@H]2[C@@H](Cl)C=C3C[C@@]132", "barrier": 2.62, "reaction_energy": -0.02, "error": 0.03}, {"product": "Cl[C@@H]1[C@H]2C3=C2N[C@H]1C=C3", "barrier": 2.79, "reaction_energy": -0.71, "error": 0.03}]}

---

{"reactant": "C[SiH2]CC(C)(C)S", "reactions_ev": [{"product": "C=C(C)C.C[SiH2]S", "barrier": 2.26, "reaction_energy": 0.17, "error": 0.02}, {"product": "C[SiH]1CC(C)(C)S1.[H][H]", "barrier": 2.28, "reaction_energy": 0.15, "error": 0.02, "type": "loss of hydrogen"}, {"product": "C[SiH2]C=C(C)C.S", "barrier": 2.73, "reaction_energy": 0.81, "error": 0.02, "type": "loss of hydrogen sulfide"}, {"product": "C[SiH2]SC(C)(C)C", "barrier": 3.15, "reaction_energy": -0.72, "error": 0.02}, {"product": "C[SiH2]CC(C)CS", "barrier": 3.45, "reaction_energy": 0.12, "error": 0.02}, {"product": "C.C[SiH2]CC(C)=S", "barrier": 3.77, "reaction_energy": 0.55, "error": 0.09, "type": "loss of methane"}]}

---

{"reactant": "C=NC(C)OCO", "reactions_ev": [{"product": "C/C=N/C.O=CO", "barrier": 1.75, "reaction_energy": -0.41, "error": 0.02, "type": "loss of formic acid"}, {"product": "C=N.C=O.CC=O", "barrier": 1.87, "reaction_energy": 1.36, "error": 0.02}, {"product": "C=NC(C)O.C=O", "barrier": 2.13, "reaction_energy": 0.72, "error": 0.02, "type": "loss of formaldehyde"}, {"product": "C/C=N/CO.C=O", "barrier": 2.29, "reaction_energy": 0.69, "error": 0.02, "type": "loss of formaldehyde"}, {"product": "CC1NCOCO1", "barrier": 2.41, "reaction_energy": -0.56, "error": 0.02}, {"product": "C=CN=C.OCO", "barrier": 2.81, "reaction_energy": 0.81, "error": 0.02}, {"product": "C=COCO.C=N", "barrier": 3.23, "reaction_energy": 1.12, "error": 0.02}]}

---

{"reactant": "CC#C[C@](C)(C=O)[C@@H](C)NC", "reactions_ev": [{"product": "C/C=N/C.CC=C=C(C)C=O", "barrier": 1.7, "reaction_energy": 0.52, "error": 0.03}]}

---

{"reactant": "CNCCC(=C=S)N=N", "reactions_ev": [{"product": "CNCCC#CS.N#N", "barrier": 0.45, "reaction_energy": -1.73, "error": 0.03, "type": "loss of nitrogen"}, {"product": "CNCCC1=C([S-])[N+]1=N", "barrier": 1.65, "reaction_energy": 1.1, "error": 0.03, "type": "ring closure (ring of 3)"}, {"product": "CNCC1C(=S)/C1=N/N", "barrier": 1.99, "reaction_energy": 0.8, "error": 0.03}, {"product": "CNC/C=C(\\C=S)N=N", "barrier": 2.74, "reaction_energy": 0.05, "error": 0.03, "type": "[1,3] hydrogen shift"}]}